Loss of ethane, calculated reaction energy (gas phase, electronic energies; products apart; closed-shell steps only)

reaction energy in kcal/mol
CC[Si](C)(CC)CC | C/C=[Si](\C)CC.CC | 49.7 ± 0.6
CCC/C(=C(/C)N)C(Cl)CC | C=C(C(C)=N)C(Cl)CC.CC | 17.8 ± 0.8
CCC1(O)C=C1C | CC.CC1=CC1=O | 7.9 ± 0.3
CC[Si](C)(CC)CC | C/C=[Si](/C)CC.CC | 50.2 ± 0.6
CC/C=C(/OC)C(O)CC | C/C=C/C(=C/O)OC.CC | 19.0 ± 0.4
CC/C=C(/OC)C(O)CC | CC.CC/C=C(\C=O)OC | 14.5 ± 0.4
CCNC(O)(CC)NN | CC.CCNC(=O)NN | -11.1 ± 0.6
C=N[C@H](NC)[C@](C)(O)CC | C=NC(NC)C(C)=O.CC | 10.0 ± 0.7
CCB(C#N)NC | CC.N#CB1CN1 | 55.7 ± 0.5